Easiest reactions found, calculated (electronic energies, gas phase; products apart; closed-shell steps only; machine-learned potential)

reaction, barrier, reaction energy (kJ/mol)
C[C@H]1C(O)=CO[C@H]1C -> CC/C(C)=C(/O)C=O | 273 ± 2 | -41 ± 2
C[C@H]1C(O)=CO[C@H]1C -> C=C[C@@H](C)[C@H](O)C=O | 298 ± 1 | 5 ± 1
CC1(C)CCC1(C)Cl -> C=C1CCC1(C)C.Cl | 215 ± 2 | 99 ± 2
CC1(C)CCC1(C)Cl -> CC1=CCC1(C)C.Cl | 224 ± 2 | 96 ± 2
CC1(C)CCC1(C)Cl -> C=C(C)C1(C)CC1.Cl | 250 ± 2 | 105 ± 2
CC1(C)CCC1(C)Cl -> C=C(Cl)CCC(C)C | 267 ± 9 | 6 ± 2
CC1(C)CCC1(C)Cl -> C=C(C)CCC(C)Cl | 376 ± 2 | -4 ± 2
CC1(C)CCC1(C)Cl -> C=C(C)C(C)(Cl)CC | 426 ± 2 | 0 ± 2
C=C(C)C/C(=C(\C)F)C(C)O -> C=C(F)[C@]1([C@@H](C)O)CC1(C)C | 209 ± 3 | 32 ± 3
C=C(C)C/C(=C(\C)F)C(C)O -> C/C(F)=C1\CC(C)(C)OC1C | 223 ± 3 | -66 ± 3
C=C(C)C/C(=C(\C)F)C(C)O -> C=C/C(CC(=C)C)=C(/C)F.O | 291 ± 3 | 43 ± 3
C=C(C)C/C(=C(\C)F)C(C)O -> C=C=C(CC(=C)C)C(C)O.F | 319 ± 3 | 110 ± 3
C=C(C)C/C(=C(\C)F)C(C)O -> C=C(C)C[C@]1([C@@H](C)F)O[C@H]1C | 324 ± 3 | 38 ± 3
BC(N)C#CB(C)O -> CB(O)C#C[BH2-]C=[NH2+] | 34 ± 2 | -59 ± 2
BC(N)C#CB(C)O -> BC(N)/C=C1/OB1C | 290 ± 2 | 117 ± 2
F/C(C#[S+])=[B-]1\CC1C(Br)Br -> FC1=[B-](CC=C(Br)Br)C1=[SH+] | 103 ± 3 | -59 ± 3
F/C(C#[S+])=[B-]1\CC1C(Br)Br -> F/C(=[BH-]/C=C/C(Br)Br)C#[S+] | 185 ± 3 | -49 ± 3
F/C(C#[S+])=[B-]1\CC1C(Br)Br -> F[B-]1=C(C#[S+])C(C(Br)Br)C1 | 261 ± 9 | -279 ± 3
CC1=C(CCO)CC1 -> C=C(C)C(=C)CCO | 161 ± 2 | -23 ± 1
CC1=C(CCO)CC1 -> C=C1CCC1C.C=O | 196 ± 1 | 92 ± 1
CC1=C(CCO)CC1 -> C=CC1=C(C)CC1.O | 297 ± 1 | 37 ± 1
CC1=C(CCO)CC1 -> C[C@H]1CC[C@@]12CCO2 | 307 ± 1 | 25 ± 1